Lowest calculated barriers found (electronic energies, gas phase; reactants and products apart; closed-shell steps only)

reaction, barrier, reaction energy (kcal/mol)
CN1CSCC(O)C1 >> C[NH+]1CSC[C-](O)C1  75.9 ± 0.6  +72.6 ± 0.6
CN1CSCC(O)C1 >> CN1C=CCSC1.O  77.8 ± 0.6  +12.3 ± 0.6
CN1CSCC(O)C1 >> CN1CC=CSC1.O  80.3 ± 0.6  +13.0 ± 0.6
CN1CSCC(O)C1 >> [CH2-][SH+]CN(C)CC=O  82.5 ± 0.6  +73.2 ± 0.6
CN1CSCC(O)C1 >> C=NCC(O)CSC  90.8 ± 0.6  +11.8 ± 0.6
CN1CSCC(O)C1 >> CSCN(C)CC=O  93.1 ± 0.6  +14.0 ± 0.6
CN1CSCC(O)C1 >> CN(C)CSCC=O  98.7 ± 0.6  +12.7 ± 0.6
ClC1(Cl)BOCCO1 >> Cl[BH-]1OCC[O+]=C1Cl  7.1 ± 0.6  +3.5 ± 0.6
ClC1(Cl)BOCCO1 >> C=COBC(O)(Cl)Cl  79.1 ± 0.6  +9.2 ± 0.6
ClC1(Cl)BOCCO1 >> C=COC(Cl)(Cl)BO  86.9 ± 0.6  +8.2 ± 0.6
C=C(Br)N1CO1.C=C(CF)N=N >> N=NC1(CF)CCC(Br)=NCO1  24.7 ± 2.2  -85.3 ± 0.8
CCC1=C(N)[C@H](C)C[C@H]1Cl >> CCC1=CC[C@@H](C)[C@]1(N)Cl  23.7 ± 0.7  +2.5 ± 0.7
CCC1=C(N)[C@H](C)C[C@H]1Cl >> C.C=C1C(=N)[C@H](C)C[C@H]1Cl  74.3 ± 0.7  +21.2 ± 0.7
CCC1=C(N)[C@H](C)C[C@H]1Cl >> CC[C@H]1C(=N)[C@H](C)C[C@H]1Cl  79.5 ± 0.7  +1.1 ± 0.7
CC(=[NH2+])NCN >> CC(=N)NC[NH3+]  12.4 ± 0.4  +11.5 ± 0.4
CC(=[NH2+])NCN >> C/C(N)=N/C[NH3+]  34.1 ± 0.4  +16.4 ± 0.4
CC(=[NH2+])NCN >> C=C(N)NC[NH3+]  42.3 ± 0.4  +30.1 ± 0.4
C=C1[C@H]2S[C@@]12Br.C[C@H]1C(=S)[C@H]1Br >> C[C@@H]1[C@H](Br)[C@H]1SCC1=C2S[C@@]12Br  20.8 ± 0.9  -18.6 ± 0.8
C=C1[C@H]2S[C@@]12Br.C[C@H]1C(=S)[C@H]1Br >> C[C@@H]1C(Br)=C1S[C@]1(C)[C@H]2S[C@]21Br  35.5 ± 0.9  -21.3 ± 0.8
CSC(C)O/N=C(\C)N >> C=CO/N=C(\C)N.CS  63.5 ± 0.6  +24.6 ± 0.6
CSC(C)O/N=C(\C)N >> C=C(N)N=O.CCSC  73.2 ± 2.1  +34.2 ± 0.6
CSC(C)O/N=C(\C)N >> C=C([NH3+])[N-]OC(C)SC  76.9 ± 0.6  +51.4 ± 0.6
CB1CSS1.CN1CNOC1 >> CB([S-])CS[N+]1(C)CNOC1  38.3 ± 2.2  +23.3 ± 0.8
SC1N=N1 >> N#N.[CH]S  20.7 ± 0.3  -6.8 ± 0.3
SC1N=N1 >> N1C2SN12  52.3 ± 0.3  +27.0 ± 0.3
SC1N=N1 >> N=N[C]S  58.7 ± 0.3  +9.6 ± 0.3
C=C(N)[SiH2]C(C)Cl >> C=C(N)[SiH](Cl)CC  48.5 ± 0.5  -40.3 ± 0.5
C=C(N)[SiH2]C(C)Cl >> C=C[SiH2]C(=C)N.Cl  53.2 ± 0.5  +19.3 ± 0.5
C=C(N)[SiH2]C(C)Cl >> CC(=N)[SiH2]C(C)Cl  64.8 ± 0.5  -0.1 ± 0.5
C=C(N)[SiH2]C(C)Cl >> [CH-]=C([NH3+])[SiH2]C(C)Cl  69.2 ± 0.5  +61.8 ± 0.5
C=C(N)[SiH2]C(C)Cl >> C[C@H]1[SiH2][C@@]1(N)CCl  69.4 ± 2.1  +19.6 ± 0.5
C=C(N)[SiH2]C(C)Cl >> C=C(N)/[SiH]=C\C.Cl  74.8 ± 2.1  +37.1 ± 0.5
CC[C@H]1N[C@@H]1CP >> CC/C=[NH+]/[CH-]CP  46.0 ± 0.5  +23.0 ± 0.5
CC[C@H]1N[C@@H]1CP >> CCC(=N)CCP  61.3 ± 2.1  -16.8 ± 0.5
CC[C@H]1N[C@@H]1CP >> C/C=C/C(N)CP  70.3 ± 0.5  -9.4 ± 0.5
CC[C@H]1N[C@@H]1CP >> CC/C=N/CCP  70.8 ± 0.5  -10.3 ± 0.5
CC[C@H]1N[C@@H]1CP >> CC.PCC1C=N1  106.2 ± 0.5  +32.5 ± 0.5
C=CC#CC#CC(=C)C >> C=CC1=C=C=C=C(C)C1  74.0 ± 0.4  +61.4 ± 0.5